[1,3] hydrogen shift, calculated (electronic energies, gas phase; closed-shell steps only; ±0.6 kcal/mol)

(barrier, reaction energy; kcal/mol)
C[C@H]1CCC[C@@]1(C=O)C(O)=S → C[C@H]1CCC[C@@]1(C=O)C(=O)S: 28.8, -1.4
O=C(S)C(Cl)=C=C=S → OC(=S)C(Cl)=C=C=S: 34.0, +3.2
CCC(P)=C=CS → CCC(=P)/C=C/S: 44.2, -17.4
N=C1CC=C(O)SC1S → N=C1CCC(=O)SC1S: 54.4, -14.8
CC(=S)[C@H]1CCCO[C@H]1S → C=C(S)[C@H]1CCCO[C@H]1S: 65.2, +5.5
O=C1CCN=C1CCO → O=C1CCN/C1=C/CO: 77.7, +9.3